Calculated relative energies of isomers, kJ/mol (gas phase, no zero-point energy; best shapes found)

isomer,energy
C=C(Cl)C(=C)C(=O)N(C)C,0
CN(CCl)C1=C(C=O)CC1,53 ± 3
CN(C)C(=C=C=O)CCCl,73 ± 3
CN1CC(=O)[C@@H]2CC[C@]21Cl,86 ± 3
CN(C)C1(Cl)CCC1=C=O,91 ± 3
CN(C)C1(Cl)CC=C1C=O,98 ± 3
CN(C)/C(Cl)=C\CC#CO,212 ± 3

---

isomer,energy
C[C@@H]1C(=N)[C@H]2C[C@@H]12,0
C/C=C/CC#CN,45 ± 2
C/C=C(\N)C1=CC1,82 ± 2
C[C@@H]1C(N)=C2C[C@H]21,180 ± 2
C=CC(C)C1=[C-][NH2+]1,239 ± 2

---

isomer,energy
N[C@@H]1C[C@@](N)(F)C[C@H]1O,0
C[C@](N)(F)C[C@@H](N)C=O,16 ± 3
C[C@@](N)(F)C[C@@H](O)C=N,47 ± 3

---

isomer,energy
CNC(=O)C(=S)CC=O,0
C/N=C(\O)C(=S)CC=O,87 ± 3
CN1OCC=C(S)C1=O,148 ± 3
CN1OCCC(=S)C1=O,173 ± 3
C=CC(=S)C(=O)N(C)O,197 ± 3
COC1=NOCCC1=S,217 ± 3
C=NOCCC(S)=C=O,253 ± 3

---

isomer,energy
O=C=C(CO)C(=S)Cl,0
O=C=C=C(Cl)SCO,95 ± 2
OCOC(Cl)=C=C=S,135 ± 2
OCOC#CC(=S)Cl,175 ± 2
OC1OC1=C=C(S)Cl,220 ± 2
OCOC1=C=C(Cl)S1,346 ± 2

---

isomer,energy
CC1=CCC(CCO)=C1,0
CC1=CC(CCO)=CC1,3 ± 2
CC1=C/C(=C\CO)CC1,7 ± 2
CC1=CC2(CCO2)CC1,48 ± 2
C[C@@H]1C=C2CCO[C@@H]1C2,146 ± 2

---

isomer,energy
C[C@H]1C[C@H](O)CP1,0
C[C@@H]1PCC[C@H]1O,1 ± 2
CCPC(C)C=O,37 ± 2
CCPCCC=O,41 ± 2

---

isomer,energy
C/N=C(\F)C1=COC1,0
CN=C=C1COC1F,45 ± 2
C=NC#CC(F)OC,92 ± 2

---

isomer,energy
C=CC1=N[C@@H](F)[C@]1(N)O,0
C=CC(=N\O)/C(N)=C/F,97 ± 3
C=CC1=C(N)C(F)N1O,158 ± 3
CC=C=C(N)C(F)N=O,225 ± 3
C=C[C@@H]1C(=[NH2+])[C@H](F)N1[O-],287 ± 3

---

isomer,energy
NC1=NO[C@@]2(F)CC[C@H]2C1,0
N=C1C[C@@H]2CC[C@]2(F)ON1,24 ± 3
N#CC[C@@H]1CC[C@]1(F)ON,32 ± 3
C[C@@H]1CC[C@]1(F)ONC#N,88 ± 3
C[C@@H]1CC[C@]1(F)ON=C=N,115 ± 3
C=CCC(=N)NOC(=C)F,119 ± 3